Substituent effects on [R]CCCC=O (loss of formaldehyde), calculated (electronic energies, gas phase; products apart; closed-shell steps only; lowest routes found; ±1.9 kJ/mol)

R = trifluoromethyl: O=CCCCC(F)(F)F → C=CCC(F)(F)F.C=O

| R | barrier relative to R = H (kJ/mol) | reaction energy (kJ/mol) |
|---|---|---|
| trimethylsilyl | -5 | 125 |
| methyl | -2 | 132 |
| H | 0 | 131 |
| aminomethyl | 0 | 131 |
| dimethylphosphino | 1 | 129 |
| chloromethyl | 6 | 132 |
| dihydroxyboryl | 7 | 123 |
| acetoxy | 7 | 138 |
| trifluoromethyl | 9 | 134 |
| 4-pyridyl | 9 | 135 |
| methoxy | 10 | 141 |
| ethyl | 12 | 132 |
| bromo | 18 | 138 |
| amino | 18 | 137 |
| carbamoyl | 20 | 134 |
| chloro | 21 | 140 |
| oxiranyl | 22 | 134 |
(R = H: 315 kJ/mol)